Computed reactions and barriers (electronic energies, gas phase; reactants and products apart; from a machine-learned potential)

C/C(=C(/C=[NH:2])CCl)[NH2:1]>>CC(/C(=C\[NH2:2])CCl)=[NH:1]
broken N1-H3; formed N2-H3
energy change -0.5 ± 0.6 kcal/mol, Ea = 7.5 ± 0.6 kcal/mol

N=C/C(=C(\N)[CH3:1])[CH2:2][Cl:3]>>N=CC(C(N)=[CH2:1])=[CH2:2].[ClH:3]
broken C1-H4, C2-Cl3; formed Cl3-H4
energy change 28.4 ± 0.6 kcal/mol, Ea = 39.3 ± 0.6 kcal/mol

C/C(=C(/C=N)[CH2:2][Cl:3])[NH2:1]>>CC(C(C=N)=[CH2:2])=[NH:1].[ClH:3]
broken N1-H4, C2-Cl3; formed Cl3-H4
energy change 23.6 ± 0.6 kcal/mol, Ea = 41.0 ± 0.6 kcal/mol

C/C([NH2:1])=[C:2](/C=N)CCl>>CC(=[NH:1])[CH:2](C=N)CCl
broken N1-H3; formed C2-H3
energy change 10.3 ± 0.6 kcal/mol, Ea = 65.4 ± 0.6 kcal/mol

ClC/C(C=[NH:3])=C(\[CH3:1])[NH2:2]>>ClC/C(=C/[NH2:3])C(=[CH2:1])[NH2:2]
broken C1-H4, N2-H5; formed N2-H4, N3-H5
energy change 8.5 ± 0.6 kcal/mol, Ea = 76.1 ± 0.6 kcal/mol

* * *

CC(C)OS(=O)([CH3:1])=[O:2].[CH2:3]=[PH:4]>>CC(C)OS(=O)(=[CH2:1])[O:2][PH:4][CH3:3]
broken C1-H5; formed O2-P4, H5-C3
energy change 12.6 ± 0.7 kcal/mol, Ea = 39.6 ± 0.7 kcal/mol

C=[PH:3].CC(C)O[S:1](C)(=O)=[O:2]>>C=[P:3][O:2][SH:1](C)(=O)OC(C)C
broken P3-H4; formed S1-H4, O2-P3
energy change 29.8 ± 0.7 kcal/mol, Ea = 55.6 ± 0.7 kcal/mol

CC(C)OS(=O)([CH3:1])=[O:2].[CH2:3]=[PH:4]>>CC(C)OS(=O)(=[CH2:1])[O:2][CH2:3][PH2:4]
broken C1-H5; formed O2-C3, H5-P4
energy change 34.2 ± 0.7 kcal/mol, Ea = 56.7 ± 0.7 kcal/mol

* * *

C1N[C:2]2([OH:1])C1=N[S:3]2>>C1N[C:2](=[O:1])/C1=N\[SH:3]
broken O1-H4, C2-S3; formed S3-H4
energy change -48.2 ± 0.5 kcal/mol, Ea = 7.5 ± 0.5 kcal/mol

O[C:1]12NC[C:2]1=[N:3][S:4]2>>O[C:1](NC[C:2]#[N:3])=[S:4]
broken C1-C2, N3-S4
energy change -76.9 ± 0.5 kcal/mol, Ea = 24.3 ± 2.1 kcal/mol

O[C:1]12C(=N[S:4]1)[CH2:3][NH:2]2>>O[C:1](C(N=[S:4])=[CH2:3])=[NH:2]
broken C1-S4, N2-C3
energy change -30.7 ± 2.1 kcal/mol, Ea = 35.8 ± 2.1 kcal/mol

O[C:1]12[NH:2][CH2:3][C:4]1=[N:5][S:6]2>>O[C:1]([C:4]#[N:5])=[S:6].[NH:2]=[CH2:3]
broken C1-N2, C3-C4, N5-S6
energy change -36.5 ± 0.5 kcal/mol, Ea = 39.7 ± 2.1 kcal/mol

* * *

CC(=N)C[N:1](C)C[SH:2]>>CC(=N)C[NH+:1](C)C[S-:2]
broken S2-H3; formed N1-H3
energy change 17.9 ± 0.6 kcal/mol, Ea = 29.7 ± 0.6 kcal/mol

CC(=N)[CH2:1]N(C)[CH2:2][SH:3]>>CC(=N)[CH-:1][N+](C)=[CH2:2].[SH2:3]
broken C1-H4, C2-S3; formed S3-H4
energy change 34.4 ± 0.6 kcal/mol, Ea = 42.4 ± 0.6 kcal/mol

CC(=[NH:1])[CH2:2][N:3](C)[CH2:4]S>>C/[N:3]=[CH:4]/S.CC([NH2:1])=[CH2:2]
broken C2-N3, C4-H5; formed N1-H5
energy change 13.1 ± 0.6 kcal/mol, Ea = 58.1 ± 0.6 kcal/mol

CN(C[C:1](C)=[NH:2])C[SH:3]>>CN1C[CH:1](C)[NH:2][S:3]C1
broken S3-H4; formed C1-H4, N2-S3
energy change -1.6 ± 0.6 kcal/mol, Ea = 68.7 ± 2.1 kcal/mol

CN(C[C:2](=N)[CH3:1])C[SH:3]>>CN1C[C:2](=N)[S:3]C1.[CH4:1]
broken C1-C2, S3-H4; formed C1-H4, C2-S3
energy change -1.0 ± 0.6 kcal/mol, Ea = 90.6 ± 0.6 kcal/mol

CN(CS)C[C:2]([CH3:1])=[NH:3]>>CN(CS)C[C:2]#[N:3].[CH4:1]
broken C1-C2, N3-H4; formed C1-H4
energy change 7.3 ± 0.6 kcal/mol, Ea = 103.3 ± 0.6 kcal/mol

* * *

CC(C)(C)[CH2:1][CH2:2][O:3]S(C)(=O)=[O:4]>>CC(C)(C)[CH:1]=[CH2:2].CS(=O)(=[O:3])[OH:4]
broken C1-H5, C2-O3; formed O4-H5
energy change 15.7 ± 0.8 kcal/mol, Ea = 43.7 ± 0.8 kcal/mol

CC(C)(C)CCOS(=O)([CH3:1])=[O:2]>>CC(C)(C)CCOS(=O)(=[CH2:1])[OH:2]
broken C1-H3; formed O2-H3
energy change 49.0 ± 0.8 kcal/mol, Ea = 69.1 ± 0.8 kcal/mol

CC(C)(C)C[CH2:1]O[S:2](C)(=O)=[O:3]>>CC(C)(C)C[CH:1]1O[S:2]1(C)(=O)[OH:3]
broken C1-H4; formed C1-S2, O3-H4
energy change 61.7 ± 0.8 kcal/mol, Ea = 82.1 ± 0.8 kcal/mol

CC(C)(C)C[CH2:1][O:2][S:3](C)(=O)=O>>CC(C)(C)C[CH:1]=[O:2].C[SH:3](=O)=O
broken C1-H4, O2-S3; formed S3-H4
energy change 27.1 ± 0.8 kcal/mol, Ea = 97.6 ± 0.8 kcal/mol

* * *

C1NPC([OH:1])O1.C=C(C)O[SiH3:2]>>C=C(C)O[SiH2:2][O:1]C1OCNP1.[H:3][H:4]
broken O1-H3, Si2-H4; formed O1-Si2, H3-H4
energy change -20.2 ± 0.8 kcal/mol, Ea = 35.3 ± 0.8 kcal/mol

C[C:3](O[SiH3])=[CH2:2].OC1OC[NH:1]P1>>C[C@@H:3](O[SiH3])[CH2:2][N:1]1CO[C@H](O)P1
broken N1-H4; formed N1-C2, H4-C3
energy change -11.7 ± 0.8 kcal/mol, Ea = 83.8 ± 0.8 kcal/mol